Partners for C1=C(c2ccncc2)C1: lowest calculated barriers found (gas phase, electronic energies; relative to separate molecules)

barrier and reaction energy in kJ/mol
ozone → c1cc([C@]23C[C@H]2OOO3)ccn1   0 ± 4   -303 ± 4
formonitrile oxide → C1=NO[C@]2(c3ccncc3)C[C@H]12   36 ± 4   -286 ± 4
hydrogen chloride → ClC1C=C(C2=CC2)C=CN1   46 ± 3   24 ± 3
cyclopentadiene → C1=C[C@@H]2C[C@H]1[C@H]1C[C@@]21c1ccncc1   48 ± 4   -192 ± 4
nitrone → CN1CN2C=CC(C3=CC3)=CC2O1   73 ± 4   3 ± 4
hydrogen bromide → BrC1(c2ccncc2)CC1   92 ± 9   -168 ± 3
hydrogen sulfide → SC1C=C(C2=CC2)C=CN1   114 ± 3   36 ± 3
silane → [SiH3]C1C=NC=CC1=C1CC1   153 ± 9   -65 ± 3
ethanol → CCO[C@H]1C[C@@H]1c1ccncc1   162 ± 4   -161 ± 4